Calculated reactions, lowest barriers found (gas phase, no zero-point energy; relative to separate molecules; closed-shell steps only; from a machine-learned potential, ±3 kJ/mol)

reaction, reaction energy, barrier (kJ/mol)
C=Cc1ccco1.CBC>>CB(C)CCc1ccco1  -128  18
C=Cc1ccco1.CBC>>C=CC1=CCC(B(C)C)O1  -63  59
C=Cc1ccco1.CBC>>C/C=C1/OC=CC1B(C)C  -70  98
C=Cc1ccco1.CBC>>CB(C)C/C=C1\CC=CO1  -63  113
C=Cc1ccco1.CBC>>C=CC1(B(C)C)C=CCO1  -25  137
C=Cc1ccco1.CBC>>C=C[C-]1C=CC[O+]1B(C)C  +124  176
C=Cc1ccco1.CBC>>C/C=C1\OC=CC1B(C)C  -72  202
C=Cc1ccco1.CBC>>CB(C)C/C=C1/CC=CO1  -65  224
C=Cc1ccco1.CBC>>C=C[C@@H]1C=C[C@@H](CBC)O1  +9  225
C[C@@H]1[C@H](C)[C@@H](C)S[C@H]1C>>C=C[C@@H](C)[C@@H](C)[C@H](C)S  +95  298